Calculated reactions, lowest barriers found (gas phase, electronic energies; products apart; closed-shell steps only)

**CCC(N)(F)/C=C/N**
1. CCC(=N)/C=C/N.F; Ea = 33.2 ± 0.6 kcal/mol, energy change 11.7 ± 0.6 kcal/mol
2. CC/C(N)=C\[C]N.F; Ea = 35.5 ± 0.6 kcal/mol, energy change 42.0 ± 0.6 kcal/mol
3. CCC(N)(F)CC=N; Ea = 65.5 ± 0.6 kcal/mol, energy change -2.0 ± 0.6 kcal/mol
4. C=C.NC/C=C(/N)F; Ea = 73.5 ± 0.6 kcal/mol, energy change 36.9 ± 0.6 kcal/mol


**OCCC1(O)CO1**
1. O=C(CO)CCO; Ea = 37.5 ± 0.3 kcal/mol, energy change -21.9 ± 0.3 kcal/mol
2. O=CC(O)CCO; Ea = 48.6 ± 0.3 kcal/mol, energy change -17.5 ± 0.3 kcal/mol
3. OC/C=C(\O)CO; Ea = 56.5 ± 0.3 kcal/mol, energy change -9.8 ± 0.3 kcal/mol
4. O=CC(=O)CCO.[H][H]; Ea = 61.9 ± 0.3 kcal/mol, energy change 9.3 ± 0.3 kcal/mol
5. COC(=O)CCO; Ea = 62.1 ± 0.3 kcal/mol, energy change -31.9 ± 0.3 kcal/mol
6. C=CC1(O)CO1.O; Ea = 69.1 ± 0.3 kcal/mol, energy change 12.8 ± 0.3 kcal/mol


**C=C(C)[C@H]1C(=O)OC[C@H]1C**
1. C=CCOC(=O)C=C(C)C; Ea = 57.5 ± 0.4 kcal/mol, energy change 14.5 ± 0.4 kcal/mol
2. C=C(C)[C@@H](C=O)[C@H](C)C=O; Ea = 81.4 ± 0.4 kcal/mol, energy change 22.6 ± 0.4 kcal/mol
3. C=C(C)C(C(=C)C)C(=O)O; Ea = 83.9 ± 0.4 kcal/mol, energy change 6.4 ± 0.4 kcal/mol


**S=C1CON2BNC12**
1. N=[BH-][N+]1=CC(=S)CO1; Ea = 35.5 ± 0.6 kcal/mol, energy change 9.1 ± 0.6 kcal/mol
2. S=C1COBN2NC12; Ea = 36.3 ± 2.1 kcal/mol, energy change -22.8 ± 0.6 kcal/mol
3. [SH+]=C1CON2[BH-]3NC312; Ea = 72.7 ± 0.6 kcal/mol, energy change 12.4 ± 0.6 kcal/mol


**CC1(C)O[SiH2][C@H]2C[C@H]21**
1. C=C(C)[C@@H]1C[C@@H]1[SiH2]O; Ea = 62.7 ± 0.6 kcal/mol, energy change 9.3 ± 0.6 kcal/mol
2. CC1C=[SiH]OC1(C)C; Ea = 85.2 ± 2.1 kcal/mol, energy change 23.8 ± 0.6 kcal/mol
3. CC1(C)CC=C[SiH2]O1; Ea = 89.1 ± 0.7 kcal/mol, energy change -6.7 ± 0.6 kcal/mol
4. C[C@H]1[C@@H]2[Si@H]1OC2(C)C; Ea = 93.1 ± 2.1 kcal/mol, energy change 38.6 ± 0.6 kcal/mol


**C=CN(OC)[C@H](Cl)[C@H](Cl)C#N**
1. C=C/N=C(\Cl)C(Cl)C#N.CO; Ea = 60.2 ± 0.8 kcal/mol, energy change -23.1 ± 0.8 kcal/mol
2. C=C/N=C(/Cl)C(Cl)C#N.CO; Ea = 62.2 ± 0.8 kcal/mol, energy change -17.2 ± 0.8 kcal/mol


**C=N/C(=C\Cl)CC(=C)O**
1. O=C1CCN/C(=C\Cl)C1; Ea = 33.8 ± 0.6 kcal/mol, energy change -29.6 ± 0.6 kcal/mol
2. C=C=O.C=NC(=C)CCl; Ea = 45.4 ± 0.6 kcal/mol, energy change 17.5 ± 0.6 kcal/mol
3. CN1CC(=O)C/C1=C/Cl; Ea = 51.6 ± 0.6 kcal/mol, energy change -17.8 ± 0.6 kcal/mol
4. C=N/C(=C\Cl)CC(C)=O; Ea = 61.8 ± 0.6 kcal/mol, energy change -10.3 ± 0.6 kcal/mol


**C[C@H]1C=N[C@H]2OC2=N1**
1. C[C@H]1C=N[C@H]2C(=O)N12; Ea = 2.3 ± 0.6 kcal/mol, energy change -28.6 ± 0.6 kcal/mol
2. [C-]#[N+]C(C)/C=N\C=O; Ea = 33.6 ± 0.6 kcal/mol, energy change -31.1 ± 0.6 kcal/mol


**CN=C=NC(C)SC**
1. C/C=N/C=N/C.C=S; Ea = 49.8 ± 0.6 kcal/mol, energy change 29.1 ± 0.6 kcal/mol
2. CSC(C)N(C)C#N; Ea = 56.8 ± 0.6 kcal/mol, energy change -5.0 ± 0.6 kcal/mol
3. C=CSC.CN=C=N; Ea = 62.5 ± 0.6 kcal/mol, energy change 19.1 ± 0.6 kcal/mol
4. C/N=C1\CSC(C)N1; Ea = 76.6 ± 0.6 kcal/mol, energy change -16.1 ± 0.6 kcal/mol
5. CC=S.CN=C=NC; Ea = 77.8 ± 0.6 kcal/mol, energy change 24.9 ± 0.6 kcal/mol


**C=C(Cl)/C(=C\O)N(C)N**
1. C/C(Cl)=C(\C=O)N(C)N; Ea = 24.8 ± 0.7 kcal/mol, energy change -8.8 ± 0.6 kcal/mol
2. C=N/C(=C/O)C(=C)Cl.N; Ea = 73.6 ± 0.6 kcal/mol, energy change -10.4 ± 0.6 kcal/mol


**N=C1CC(=S)/C(=C/N)N[SiH]1O**
1. N=C1CC([S-])=C(CN)[NH+]=[Si]1O; Ea = 64.6 ± 0.8 kcal/mol, energy change 33.8 ± 2.1 kcal/mol
2. N=C1CC(=S)[C@]2(CN)N[Si@]12O; Ea = 67.2 ± 0.8 kcal/mol, energy change 33.4 ± 0.8 kcal/mol


**C=C1C2CNCN12**
1. C1N=C2CC2CN1; Ea = 40.1 ± 2.1 kcal/mol, energy change 7.5 ± 0.5 kcal/mol
2. C=NCC1N=C1C; Ea = 47.4 ± 0.5 kcal/mol, energy change 5.2 ± 0.5 kcal/mol
3. CC1=[N+]2[CH-]NCC12; Ea = 63.7 ± 0.5 kcal/mol, energy change 53.3 ± 0.5 kcal/mol
4. C=CC1CNC=N1; Ea = 64.1 ± 0.5 kcal/mol, energy change -29.5 ± 0.5 kcal/mol
5. C#CC1CNCN1; Ea = 86.9 ± 0.5 kcal/mol, energy change 0.3 ± 0.5 kcal/mol
6. C=NCN1CC1=C; Ea = 107.1 ± 0.5 kcal/mol, energy change 17.9 ± 0.5 kcal/mol